Loss of carbon monoxide: 4 computed examples (gas phase, electronic energies; reactants and products apart; closed-shell steps only; from a machine-learned potential, ±0.7 kcal/mol)

barrier, reaction energy in kcal/mol
CC1C(=O)SC1=O | CC1OC1=S.[C-]#[O+] | 62.8 | +42.2
N=C1CCCOC1(F)SC=O | N=C1CCCOC1(F)S.[C-]#[O+] | 52.7 | +2.6
CC(N)C(C)(C)OC=O | CC(N)C(C)(C)O.[C-]#[O+] | 69.3 | +7.6
N=CC(O)=S.O=CC(F)CF | FCCF.N=CC(=O)S.[C-]#[O+] | 66.6 | -2.1